Calculated reactions, lowest barriers found (gas phase, no zero-point energy; reactants and products apart)

Reactant: NNSCS.O=CC1=[PH]2N=C12
Product: NN(SCS)C(O)C1=C2N=[PH]21
Barrier: 35.0 ± 0.8 kcal/mol
Reaction energy: -7.5 ± 0.8 kcal/mol

Reactant: C[SiH2]CC(N)N(C)S
Product: C=CN.C[SiH2]N(C)S
Barrier: 43.6 ± 0.6 kcal/mol
Reaction energy: 7.5 ± 0.6 kcal/mol

Reactant: C[SiH2]CC(N)N(C)S
Product: CNS.C[SiH2]CC=N
Barrier: 59.8 ± 0.6 kcal/mol
Reaction energy: 17.8 ± 0.6 kcal/mol

Reactant: C[SiH2]CC(N)N(C)S
Product: CNS.C[SiH2]C[C]N
Barrier: 64.2 ± 0.6 kcal/mol
Reaction energy: 51.0 ± 0.6 kcal/mol

Reactant: C[SiH2]CC(N)N(C)S
Product: C/N=C(\N)C[SiH2]C.S
Barrier: 66.9 ± 2.1 kcal/mol
Reaction energy: -5.8 ± 0.6 kcal/mol

Reactant: C[SiH2]CC(N)N(C)S
Product: C[SiH2]/C=C/N(C)S.N
Barrier: 70.8 ± 0.6 kcal/mol
Reaction energy: 13.0 ± 0.6 kcal/mol

Reactant: C[SiH2]CC(N)N(C)S
Product: C[SiH2]SN(C)C(C)N
Barrier: 72.2 ± 0.6 kcal/mol
Reaction energy: -13.8 ± 0.6 kcal/mol

Reactant: C[SiH2]CC(N)N(C)S
Product: CN(S)C=N.C[SiH2]C
Barrier: 98.3 ± 0.6 kcal/mol
Reaction energy: 12.0 ± 0.6 kcal/mol